[R][SiH2]Cl with silane: calculated barriers against R (gas phase, electronic energies; reactants and products apart; closed-shell steps only; lowest routes found; machine-learned potential)

R = methoxy: CO[SiH2]Cl.[SiH4] → CO[SiH2][SiH3].Cl

| R | barrier (kJ/mol) | reaction energy (kJ/mol) |
|---|---|---|
| mercapto | 239 ± 1 | 98 ± 1 |
| vinyl | 240 ± 2 | 100 ± 1 |
| cyano | 243 ± 2 | 86 ± 2 |
| cyanomethyl | 244 ± 2 | 95 ± 2 |
| methoxy | 245 ± 2 | 118 ± 2 |
| H | 249 ± 1 | 91 ± 1 |
| allyl | 250 ± 2 | 101 ± 2 |
| difluoromethyl | 251 ± 2 | 93 ± 2 |
| trifluoromethoxy | 261 ± 2 | 102 ± 2 |
| bromo | 262 ± 1 | 95 ± 1 |
| fluoro | 266 ± 1 | 114 ± 1 |